Calculated reactions, lowest barriers found (electronic energies, gas phase; reactants and products apart; closed-shell steps only; machine-learned potential)

# CN(C)CN(S)N(C)Cl

| product | reaction energy (kcal/mol) | barrier (kcal/mol) |
|---|---|---|
| C/N=[N+](\[S-])CN(C)C.Cl | -12.1 ± 0.7 | 8.5 ± 0.6 |

---

# CC(CC#N)OC(=O)CCCO

| product | reaction energy (kcal/mol) | barrier (kcal/mol) |
|---|---|---|
| C=CCC#N.O=C(O)CCCO | +18.0 ± 0.8 | 55.2 ± 0.8 |
| C/C=C/C#N.O=C(O)CCCO | +14.5 ± 0.8 | 70.7 ± 0.8 |
| C[C@H]1C=C=N[C@@](O)(CCCO)O1 | +63.7 ± 0.8 | 70.8 ± 0.8 |
| C=C=N.C=COC(=O)CCCO | +52.9 ± 0.8 | 73.6 ± 0.8 |
| CC(C=C=N)OC(=O)CCCO | +27.0 ± 0.8 | 92.0 ± 0.8 |

---

# C=CC#CC(=S)OCC

| product | reaction energy (kcal/mol) | barrier (kcal/mol) |
|---|---|---|
| CCOC1=C=C=CCS1 | +37.0 ± 0.6 | 44.1 ± 0.6 |
| C=CC=C=C=S.CC=O | +15.8 ± 0.6 | 57.8 ± 0.6 |
| C=C=C=C=C(S)OCC | +31.0 ± 0.7 | 61.2 ± 0.6 |
| C=C.C=CC#CC(O)=S | +18.8 ± 0.6 | 67.4 ± 0.6 |
| CCOC(S)=C=C1C=C1 | +52.4 ± 0.6 | 80.6 ± 0.7 |
| CCOCC=C=C=C=S | +19.0 ± 0.7 | 83.5 ± 0.6 |

---

# CC(Cl)(C#CN)/N=C/O

| product | reaction energy (kcal/mol) | barrier (kcal/mol) |
|---|---|---|
| CC(=C=C=N)/N=C/O.Cl | +11.9 ± 0.6 | 25.5 ± 0.6 |
| C=C(C#CN)/N=C/O.Cl | +13.0 ± 0.6 | 27.0 ± 0.7 |
| CC(Cl)(C#CN)NC=O | -9.1 ± 0.6 | 37.1 ± 0.6 |
| CC1(Cl)/C(=C\N)N1C=O | +0.8 ± 0.6 | 56.6 ± 0.6 |
| CC(Cl)(C=C=N)/N=C/O | -14.4 ± 0.6 | 74.1 ± 0.6 |

---

# C=C(F)C1=CC1.CC1=NOC1O

| product | reaction energy (kcal/mol) | barrier (kcal/mol) |
|---|---|---|
| C[C@]12CC(F)=C3C[C@H]3N1O[C@H]2O | -35.9 ± 0.8 | 17.9 ± 0.8 |
| C[C@]12CC(F)=C3C[C@H]3N1O[C@@H]2O | -34.9 ± 0.8 | 21.2 ± 0.8 |
| C=C(F)[C@H]1C[C@@H]1N1OC(O)=C1C | -31.1 ± 0.8 | 29.5 ± 0.9 |

---

# C/C=C1\SCNC1(C)C

| product | reaction energy (kcal/mol) | barrier (kcal/mol) |
|---|---|---|
| C=NC(C)(C)/C(S)=C/C | +20.0 ± 0.6 | 47.2 ± 0.6 |
| C=NC(C)(C)C(=S)CC | +19.3 ± 0.6 | 60.4 ± 0.6 |
| C/C=C\SCN=C(C)C | +17.4 ± 0.6 | 94.9 ± 0.6 |
| CC1=CC(C)(C)NCS1 | -0.8 ± 0.6 | 114.8 ± 0.7 |

---

# CC(C)OC(=O)CS

| product | reaction energy (kcal/mol) | barrier (kcal/mol) |
|---|---|---|
| CC(C)OC1(O)CS1 | +25.4 ± 0.6 | 35.9 ± 0.6 |
| CC(C)O.O=C1CS1 | +38.8 ± 0.6 | 48.5 ± 0.6 |
| C=CC.O=C(O)CS | +19.7 ± 0.6 | 50.2 ± 0.6 |
| CC(C)O.O=C=CS | +40.1 ± 0.6 | 73.6 ± 0.6 |
| CC(C)OCC(=O)S | +14.5 ± 0.6 | 96.8 ± 0.6 |

---

# C=C1CCSC(C)(CC)S1

| product | reaction energy (kcal/mol) | barrier (kcal/mol) |
|---|---|---|
| C/C=C(\C)SCCC(C)=S | +14.1 ± 0.7 | 51.3 ± 0.7 |
| C=C(CC)SCCC(C)=S | +17.0 ± 0.7 | 52.1 ± 0.7 |
| CCC1(C)CC(=S)CCS1 | -5.7 ± 0.7 | 61.4 ± 2.2 |
| C=C(CCS)S/C(C)=C/C | +18.0 ± 0.7 | 63.5 ± 2.1 |
| C=C(CC)SC(=C)CCS | +19.2 ± 0.7 | 67.8 ± 0.7 |
| C=C(CC=S)SC(C)CC | +19.3 ± 0.7 | 67.8 ± 2.1 |
| C=C1[CH-]CSC(C)(CC)[SH+]1 | +73.5 ± 0.7 | 80.4 ± 0.7 |
| C#CCCSC(C)(S)CC | +34.6 ± 0.7 | 90.4 ± 0.7 |